Computed reactions, easiest found (gas phase, no zero-point energy; products apart, ions in contact; machine-learned potential)

product, barrier, reaction energy (kJ/mol)

**CC(N)C=O**
CC(=N)CO	164 ± 2	2 ± 2
CC(O)C=N	195 ± 1	11 ± 1
C[C@@H]1O[C@H]1N	245 ± 2	63 ± 2
C[C@@H]1N[C@@H]1O	250 ± 2	76 ± 2
C=CC=O.N	281 ± 1	63 ± 1
CC=N.[C-]#[O+].[H][H]	301 ± 2	130 ± 2
C/C(N)=C\O	305 ± 2	32 ± 1
C[C@@H]1O[C@@H]1N	317 ± 2	66 ± 1
C=CN.[C-]#[O+].[H][H]	325 ± 2	142 ± 2
N[C@@H]1C[C@@H]1O	343 ± 1	78 ± 1
CCN.[C-]#[O+]	361 ± 2	9 ± 2

**CCC(N)COC(F)(F)F**
CCC1C[NH2+]1.[O-]C(F)(F)F	197 ± 3	182 ± 3
CCC([NH3+])[CH-]OC(F)(F)F	280 ± 3	262 ± 3
C/C=C\COC(F)(F)F.N	336 ± 3	74 ± 3
CCC=N.COC(F)(F)F	352 ± 3	87 ± 3
CC.N=CCOC(F)(F)F	437 ± 3	90 ± 3